Lowest calculated barriers found (electronic energies, gas phase; from a machine-learned potential)

C[C@@H]1ONC(=O)C(=S)[C@@]1(N)S
  C[C@@H]1ONC(=O)[C@@]2(S)S[C@@]12N   barrier 1.35 ± 0.03 eV   reaction energy -0.14 ± 0.03 eV
  C[C@@H]1O[NH+]=C(O)[C@@]2([S-])S[C@@]12N   barrier 1.61 ± 0.03 eV   reaction energy 0.40 ± 0.03 eV

---

S=C[C@@H]1C=C2N[C@H]2N1S
  [NH-]C1=CC(C=S)[N+](S)=C1   barrier 0.14 ± 0.03 eV   reaction energy -1.42 ± 0.09 eV  (ring opening)

---

C=C(C)COC(=S)ON
  C=C(C)CSC(=O)ON   barrier 1.29 ± 0.03 eV   reaction energy -0.68 ± 0.03 eV  ([3,3] sigmatropic shift)
  C=C1COC(S)(ON)C1   barrier 2.24 ± 0.03 eV   reaction energy 0.12 ± 0.03 eV
  CC1=COC(ON)SC1   barrier 3.13 ± 0.03 eV   reaction energy 0.06 ± 0.03 eV